Calculated reaction energies (gas phase, no zero-point energy; reactants and products apart; closed-shell steps only; machine-learned potential)

# C=C[C@@](C)(Cl)[C@](C)(O)C=O
→ C/C(O)=C/OC/C=C(\C)Cl: reaction energy 15 ± 1 kcal/mol
→ C/C=C(/C)Cl.CC(=O)C=O: reaction energy 13 ± 1 kcal/mol
→ C[C@@H]1O[C@](C)(C=O)[C@]1(C)Cl: reaction energy 6 ± 1 kcal/mol
→ C/C=C(/C)Cl.CC(O)=C=O: reaction energy 33 ± 1 kcal/mol
→ C=CC(C)(Cl)C(=C)C=O.O: reaction energy 16 ± 1 kcal/mol
→ C=CC(C)Cl.CC(=O)C=O: reaction energy 16 ± 1 kcal/mol

# C/C=N/C#CBr.CNP(N)CBr
→ CNP(CBr)NC(C)NC#CBr: reaction energy -14 ± 1 kcal/mol

# C=N/C=C/C(C)PC=N
→ C=[N+]=CCC(C)/P=C\[NH-]: reaction energy 36 ± 2 kcal/mol
→ C=N/C=C/C(C)P1CN1: reaction energy -1 ± 1 kcal/mol
→ C/N=C/[C@@H]1[C@@H](C)P1C=N: reaction energy -6 ± 1 kcal/mol
→ C/N=C/C=C(/C)PC=N: reaction energy -6 ± 1 kcal/mol

# C/C=N\C(=O)C=O
→ CCN=C=O.[C-]#[O+]: reaction energy -17 ± 1 kcal/mol
→ C=C/N=C(\O)C=O: reaction energy 7 ± 1 kcal/mol
→ C=CN1C(=O)C1O: reaction energy 30 ± 1 kcal/mol
→ C/C=N\[C]O.[C-]#[O+]: reaction energy 36 ± 1 kcal/mol
→ C=CN=C=O.C=O: reaction energy 14 ± 1 kcal/mol

# COC1(N)CNCC=C1S
→ CO.N=C1CNCC=C1S: reaction energy 13 ± 1 kcal/mol
→ CO.NC1=C(S)C=CNC1: reaction energy 10 ± 1 kcal/mol
→ COC1(N)CNCCC1=S: reaction energy -3 ± 1 kcal/mol
→ COC(=N)C1(S)CCNC1: reaction energy -7 ± 1 kcal/mol
→ COC1=CNCC=C1S.N: reaction energy 18 ± 1 kcal/mol
→ C=NCC/C(S)=C(/N)OC: reaction energy 16 ± 1 kcal/mol
→ C=C[C@@H](S)[C@](N)(C=N)OC: reaction energy 14 ± 1 kcal/mol

# C/C=C(\CC)N(C)CC
→ C=C.CCC(CC)=NC: reaction energy 16 ± 1 kcal/mol
→ C/C=C(\CC)NC.C=C: reaction energy 19 ± 1 kcal/mol
→ C.C=CC(=C)N(C)CC: reaction energy 18 ± 1 kcal/mol

# CC(=N)N(O)CC(=O)C#N
→ CC(=N)/N=C\C(=O)C#N.O: reaction energy -13 ± 1 kcal/mol
→ CC#N.N#CC(=O)CNO: reaction energy 11 ± 1 kcal/mol
→ CC(=N)N1CC(=O)C(=N)O1: reaction energy 0 ± 1 kcal/mol
→ C=C([NH-])[NH+](O)CC(=O)C#N: reaction energy 46 ± 1 kcal/mol

# C/N=N/C(F)=S
→ CN1N=C(F)S1: reaction energy 10 ± 1 kcal/mol
→ C=[NH+]/N=C(\F)[S-]: reaction energy 1 ± 1 kcal/mol
→ CN(F)N=C=S: reaction energy 31 ± 1 kcal/mol
→ C=NNC(F)=S: reaction energy -13 ± 1 kcal/mol